Calculated reactions, lowest barriers found (gas phase, no zero-point energy; reactants and products apart; closed-shell steps only)

reaction, barrier, reaction energy (kJ/mol)
C[C@H](O)O[C@](O)(F)N=C=O>>CC(O)OC(=O)N=C=O.F,145 ± 3,-19 ± 3
C[C@H](O)O[C@](O)(F)N=C=O>>CC(O)O/C(F)=N\C(=O)O,167 ± 3,11 ± 3
C[C@H](O)O[C@](O)(F)N=C=O>>CC(O)OC(=O)F.N#CO,168 ± 3,87 ± 3
C[C@H](O)O[C@](O)(F)N=C=O>>CC(O)OC(=O)F.N=C=O,169 ± 3,-16 ± 3
C[C@H](O)O[C@](O)(F)N=C=O>>CC=O.O=C=NC(O)(O)F,189 ± 3,54 ± 3
C[C@H](O)O[C@](O)(F)N=C=O>>CC(O)O.O=C=NC(=O)F,195 ± 3,30 ± 3
C[C@H](O)O[C@](O)(F)N=C=O>>CC(=O)O.O=C/N=C(\O)F,218 ± 3,-2 ± 3
O=C(F)NO.ON/C=C\F>>O/N=C(/F)OC(CF)NO,136 ± 3,-6 ± 3
O=C(F)NO.ON/C=C\F>>ONC(O)(F)N(O)/C=C\F,158 ± 3,-11 ± 3
O=C(F)NO.ON/C=C\F>>N=C[C@H](F)O[C@](O)(F)NO,192 ± 3,-188 ± 3
CC(C)N=C=C=C=N>>C=CC.N#CC=C=N,169 ± 2,-6 ± 2
CC(C)N=C=C=C=N>>CC(C)N=C=C1C=N1,261 ± 2,153 ± 2
CC(C)N=C=C=C=N>>CC(C)C(=C=N)C#N,277 ± 9,-118 ± 2
CC(C)N=C=C=C=N>>C=CC.N=C=C=C=N,279 ± 2,116 ± 2
CC(C)N=C=C=C=N>>CC(C)=NC#CC=N,289 ± 3,-8 ± 2
BOC(=C=C)C#CC>>B=O.C=C=C=C=CC,174 ± 2,-25 ± 2
BOC(=C=C)C#CC>>CC#CC1=[O+][BH-]2CC21,196 ± 3,138 ± 9
BOC(=C=C)C#CC>>BOC1=C(C)C1=C=C,222 ± 3,89 ± 2
BOC(=C=C)C#CC>>BOC(=C=CC)C#C,257 ± 2,11 ± 2
BOC(=C=C)C#CC>>BOC1=C(C=C)C1=C,335 ± 2,22 ± 2
BOC(=C=C)C#CC>>C=CC1=C=C(C)BO1,352 ± 3,-13 ± 9
CC/N=C(\C)C(C)(C)C(C)=N>>C.C=NC(=C)C(C)(C)C(C)=N,334 ± 3,103 ± 3
CC/N=C(\C)C(C)(C)C(C)=N>>C.CC/N=C(\C)C(C)(C)C#N,387 ± 3,16 ± 3
CC1=CCB1O.CN(C)C(=O)F>>CC1=CCB(O)OC1(F)N(C)C,106 ± 4,-221 ± 4
CC1=CCB1O.CN(C)C(=O)F>>C/C(=C/CC(=O)F)B(O)N(C)C,108 ± 4,-183 ± 4
CC1=CCB1O.CN(C)C(=O)F>>CC1=CCB1OC(O)(F)N(C)C,161 ± 4,24 ± 4
CC1=CCB1O.CN(C)C(=O)F>>C=C1B(O)C[C@H]1O[C@@H](F)N(C)C,250 ± 4,73 ± 4